Isomers, calculated energies in eV (electronic energies, gas phase; best shapes found; ±0.03 eV)

CC(=S)[C@H]1CCC[C@H]1C < C=C1[C@H](C)CC[C@]1(C)S < C=C(C(C)=S)C(C)CC ≈ CCC(C)C1=C(C)SC1 < CCC(C)/C(C)=C1/CS1
0.00, 0.04, 0.56, 0.56, 0.91

C[C@]12CC[C@](C)(SC1=N)C2=N < CC1=C(N)SC(C)(C#N)CC1 < C/C(C#N)=C/C/C(C)=C(/N)S < C=C/C(C)=C(/N)SC(C)=C=N < CC1=C(N)[S+]([C-](C)C#N)CC1
0.00, 0.17, 0.93, 1.99, 2.00

CCc1c#cc(=O)[nH]c1 < CCC(=C=C=C=O)C=N < CCC(=C=N)C#CC=O
0.00, 0.25, 0.51

CC(C)C(=N)C(C)O < C/C(O)=C(/N)C(C)C < C=C(C)[C@@H](N)[C@H](C)O < C[C@H](O)[C@]1(N)C[C@H]1C < C[C@H](O)[C@]1([NH3+])[CH-][C@H]1C
0.00, 0.07, 0.48, 0.64, 3.75